Loss of hydrogen cyanide: 6 computed examples (electronic energies, gas phase; products apart; closed-shell steps only)

(barrier, reaction energy; kJ/mol)
CC(=C=C=O)CC=N → C#N.C=C(C)C=C=O: 137 ± 2, -23 ± 2
C=C/C=C/CCC#N → C#N.C=C/C=C/C=C: 443 ± 2, +109 ± 2
C=CC(=N)C(=S)C=N → C#N.C=CC(=N)[C]S: 242 ± 2, +230 ± 2
C=CCCC#N → C#N.C=CC=C: 363 ± 9, +113 ± 2
N#CCC/C=C/c1ccco1 → C#N.C=C/C=C/c1ccco1: 428 ± 3, +109 ± 3
CB(C#N)SC(C)=O → C#N.CB1CC(=O)S1: 267 ± 2, +99 ± 2